Calculated reaction energies (gas phase, no zero-point energy; reactants and products apart; closed-shell steps only)

C1=N[CH:1]2[N:2]=[C:3]12>>[CH-]([N+]#[CH:1])[C:3]#[N:2]
broken C1–N2, C1–C3
energy change -149 ± 2 kJ/mol

C1=[N:1][CH:2]2N=[C:3]12>>C1=[N:1][C-:3]1[N+]#[CH:2]
broken N1–C2, C2–C3; formed N1–C3
energy change 110 ± 2 kJ/mol

C1=[N:1][CH:2]2N=[C:3]12>>c1[nH:1][c:2]#[n+][c-:3]1
broken C2–C3, C2–H4; formed N1–H4
energy change 56 ± 9 kJ/mol

C[C@@H]1CC[O:1][C@:2]1(SC(N)=O)[OH:3]>>CC(CC[OH:1])[C:2](SC(N)=O)=[O:3]
broken O1–C2, O3–H4; formed O1–H4
energy change 15 ± 3 kJ/mol

C[C@@H]1CCO[C@@]1(O)SC([NH2:1])=[O:2]>>C[C@@H]1CCO[C@@]1(O)SC(=[NH:1])[OH:2]
broken N1–H3; formed O2–H3
energy change 74 ± 3 kJ/mol

C[C@@H]1CCO[C@@]1(O)[S:1][C:2](=O)[NH2:3]>>C[C@@H]1CCO[C@@]1(O)[SH:1].O=[C:2]=[NH:3]
broken S1–C2, N3–H4; formed S1–H4
energy change 80 ± 3 kJ/mol

C[C@@H]1C[CH2:1][O:2][C@@:3]1(O)[S:4]C(N)=[O:5]>>CC(C[CH2:1][O:5]C(N)=[S:4])[C:3](O)=[O:2]
broken C1–O2, C3–S4; formed C1–O5
energy change -21 ± 3 kJ/mol

C[C@@H:1]1CCO[C@:2]1(SC(N)=O)[OH:3]>>C[CH2:1]CCO[C:2](SC(N)=O)=[O:3]
broken C1–C2, O3–H4; formed C1–H4
energy change 1 ± 3 kJ/mol

C[Si@:2]1(O[CH3:1])CC[C@H:3]1C>>C[Si:2]1(CC[CH2:3]C)O[CH2:1]1
broken C1–H4, Si2–C3; formed C1–Si2, C3–H4
energy change 65 ± 2 kJ/mol

CO[Si@]1(C)[CH2:1][CH2:2][C@@H:3]1C>>CO[Si](C)([CH3:1])[C:3](C)=[CH2:2]
broken C1–C2, C3–H4; formed C1–H4
energy change -30 ± 2 kJ/mol

CO[Si@:1]1([CH3:2])[C@H](C)C[CH2:3]1>>CO[Si:1](C(C)C[CH3:3])=[CH2:2]
broken Si1–C3, C2–H4; formed C3–H4
energy change 119 ± 2 kJ/mol

[SiH3]/[CH:1]=C/[NH:2][CH:3]([SiH3])C=[CH2:4]>>[SiH3][CH:1](C=[NH:2])[CH2:4]/C=[CH:3]/[SiH3]
broken N2–C3; formed C1–C4
energy change -28 ± 2 kJ/mol

[SiH3]/[CH:1]=C/[NH:2][CH:3]([SiH3])C=[CH2:4]>>[SiH3][CH:1](C=[NH:2])[CH2:4]/C=[CH:3]\[SiH3]
broken N2–C3; formed C1–C4
energy change -23 ± 2 kJ/mol

C=CC(N/C=[CH:1]/[SiH3])[SiH3:2]>>C=CC(/[NH+]=C\[CH2:1][SiH3])[SiH2-:2]
broken Si2–H3; formed C1–H3
energy change 162 ± 2 kJ/mol

[SiH3]/C=[CH:1]/[NH:2][CH:3]([SiH3])C=[CH2:4]>>[SiH3]/[CH:3]=C\[CH3:4].[SiH3]C=[C:1]=[NH:2]
broken C1–H5, N2–C3; formed C4–H5
energy change 65 ± 2 kJ/mol

[SiH3]/[CH:1]=[CH:2]/N[CH:3]([SiH3])C=[CH2:4]>>[SiH3][CH:1]1[CH2:2]N[C:3]([SiH3])=C[CH2:4]1
broken C3–H5; formed C1–C4, C2–H5
energy change -84 ± 2 kJ/mol

[SiH3]C(C=[CH2:3])[NH:2]/C=[CH:1]/[SiH3]>>[SiH3]C(C=[CH2:3])/[N:2]=C/[CH2:1][SiH3]
broken N2–H4, C3–H5; formed C1–H5, C3–H4
energy change -11 ± 2 kJ/mol

CC1=N[N:1](C)[CH:2]1N>>CC(/N=[N:1]/C)=[CH:2]\N
broken N1–C2
energy change -41 ± 2 kJ/mol

C[C:1]1=[N:2][N:3](C)[CH:4]1N>>C/[N:3]=[CH:4]\N.C[C:1]#[N:2]
broken C1–C4, N2–N3
energy change -111 ± 2 kJ/mol

CN1N=[C:1](C)[CH:2]1N>>CN1[N-][CH:1](C)[C:2]1=[NH2+]
broken C2–H3; formed C1–H3
energy change 110 ± 2 kJ/mol

CC1=N[N:1](C)[CH:2]1[NH2:3]>>C/C(=N/[NH:1]C)[CH:2]=[NH:3]
broken N1–C2, N3–H4; formed N1–H4
energy change -23 ± 2 kJ/mol

C[C:1]1=[N:2][N:3](C)[CH:4]1N>>C/[N:3]=[CH:4]/N.C[C:1]#[N:2]
broken C1–C4, N2–N3
energy change -118 ± 2 kJ/mol

CN1C(N)C([CH3:1])=[N:2]1>>CN1C(N)C(=[CH2:1])[NH:2]1
broken C1–H3; formed N2–H3
energy change 41 ± 2 kJ/mol

C[C@@H]1O[Si@]1(N)[OH:1].C[NH:2]C#[C:3]C=S>>C[C@@H]1O[Si@]1(N)[OH:1].C[N:2]=C=[CH:3]C=S
broken O1–H4, N2–H5; formed O1–H5, H4–C3
energy change -67 ± 4 kJ/mol

C[C@@H]1C[C@:1]2([CH3:2])[C@H]1CC[O:3]2>>C[C@@H]1C[C:1](=[CH2:2])[C@H]1CC[OH:3]
broken C1–O3, C2–H4; formed O3–H4
energy change 71 ± 2 kJ/mol

C[C@@H]1C[C@@:1]2([CH3:2])OCC[C@@H:3]12>>CC1C[C:1](=[CH2:2])OCC[CH2:3]1
broken C1–C3, C2–H4; formed C3–H4
energy change -1 ± 2 kJ/mol

C[C@@]12C[C@@H:2]([CH3:1])[C@@H:3]1CCO2>>CC1(C[CH:2]=[CH2:1])OCC[CH2:3]1
broken C1–H4, C2–C3; formed C3–H4
energy change 4 ± 2 kJ/mol

C[C@@H]1[CH2:1][C@@:2]2(C)OCC[C@@H:3]12>>C[C@@H]1[C@@H:1]2[C@@H:2](C)OCC[C@@H:3]12
broken C1–H4, C2–C3; formed C1–C3, C2–H4
energy change 153 ± 2 kJ/mol

C=CC(OC(F)(F)F)[NH:2]/C=[CH:1]/C#CC>>C=CC(OC(F)(F)F)/[N:2]=C/[CH2:1]C#CC
broken N2–H3; formed C1–H3
energy change 5 ± 4 kJ/mol

CS[CH:3](C=[CH2:4])[NH:2]/C=[CH:1]/CC#N>>CS/[CH:3]=C/[CH2:4][CH:1](C=[NH:2])CC#N
broken N2–C3; formed C1–C4
energy change -36 ± 3 kJ/mol

C=C[CH:2]([NH:1]/C=C/CC#N)[S:3]C>>C=C/[CH:2]=[N:1]\C=C\CC#N.C[SH:3]
broken N1–H4, C2–S3; formed S3–H4
energy change 72 ± 3 kJ/mol

CS[CH:3](C=[CH2:4])[NH:2]/[CH:1]=C/CC#N>>CS/[CH:3]=C\[CH3:4].N#CCC=[C:1]=[NH:2]
broken C1–H5, N2–C3; formed C4–H5
energy change 97 ± 3 kJ/mol

CSC([NH:2]/C=[CH:1]/CC#N)[CH:3]=[CH2:4]>>CS[C@@H]1[N:2]=C[C@H:1](CC#N)[C@@H:3]1[CH3:4]
broken N2–H5; formed C1–C3, C4–H5
energy change -95 ± 3 kJ/mol

C=CC(N/[CH:1]=C/[CH2:2][C:3]#[N:4])SC>>C=C[C@@H](N[C@H:1]1C=[CH:2][CH:3]=[N:4]1)SC
broken C2–H5; formed C1–N4, C3–H5
energy change 20 ± 3 kJ/mol

FC([CH2:3][N:2]=[NH:1])=[O:4]>>FC(=[CH2:3])[OH:4].[N:1]#[N:2]
broken N1–H5, N2–C3; formed O4–H5
energy change -145 ± 2 kJ/mol

N=[N:1][CH2:2][C:3](=O)F>>N=[N+:1]([CH2-:2])[C:3](=O)F
broken C2–C3; formed N1–C3
energy change 108 ± 2 kJ/mol

N=N[CH2:1][C:2](=O)[F:3]>>N=N[CH:1]=[C:2]=O.[FH:3]
broken C1–H4, C2–F3; formed F3–H4
energy change 112 ± 2 kJ/mol

N=[N:1][CH2:2]C(F)=[O:3]>>N=[N:1][O:3]C(F)=[CH2:2]
broken N1–C2; formed N1–O3
energy change 176 ± 2 kJ/mol

N=N[CH2:1]C(F)=[O:2]>>N=N/[CH:1]=C(\F)[OH:2]
broken C1–H3; formed O2–H3
energy change 76 ± 2 kJ/mol

C[S:1][CH:2](N)[CH:3]=[S:4]>>C[S:1][C@@H:3]1[C@@H:2](N)[S:4]1
broken S1–C2; formed S1–C3, C2–S4
energy change -10 ± 2 kJ/mol

CS[CH:1](N)C=[S:2]>>CS/[C:1](N)=C\[SH:2]
broken C1–H3; formed S2–H3
energy change -12 ± 2 kJ/mol

CC([C:2](C)=[CH2:1])[SiH2:3]C>>C[C@@H]1[C:2](C)([CH3:1])[Si@H:3]1C
broken Si3–H4; formed C1–H4, C2–Si3
energy change 49 ± 2 kJ/mol

CC(=[CH2:1])[CH:2](C)[SiH2:3][CH3:4]>>CC([CH3:1])=[CH:2]C.[SiH2:3]=[CH2:4]
broken C2–Si3, C4–H5; formed C1–H5
energy change 211 ± 2 kJ/mol

C=C(C)[CH:1](C)[SiH2:2][CH3:3]>>C=C(C)[CH2:1]C.[SiH2:2]=[CH2:3]
broken C1–Si2, C3–H4; formed C1–H4
energy change 216 ± 2 kJ/mol

C=C(C)[CH:1](C)[SiH2:2][CH3:3]>>C=C(C)[C:1](C)=[SiH2:2].[CH4:3]
broken C1–H4, Si2–C3; formed C3–H4
energy change 184 ± 2 kJ/mol

CC([SiH2][CH3:3])[C:2](C)=[CH2:1]>>C[C@H]1[SiH2][CH2:3][CH2:1][C@@H:2]1C
broken C3–H4; formed C1–C3, C2–H4
energy change -43 ± 2 kJ/mol